Computed reactions, easiest found (electronic energies, gas phase; products apart; closed-shell steps only; from a machine-learned potential)

Start: C#CCC(CO)CC(C)=O
- C#CC[C@H]1CO[C@](C)(O)C1: Ea = 37.6 ± 0.4 kcal/mol, energy change -4.1 ± 0.4 kcal/mol
- C[C@]1(O)C=C=C[C@H](CO)C1: Ea = 59.1 ± 0.4 kcal/mol, energy change +21.5 ± 0.4 kcal/mol
- C#CCC(/C=C(/C)O)CO: Ea = 72.2 ± 0.4 kcal/mol, energy change +9.9 ± 0.4 kcal/mol
- C.C#CCC1COC(=O)C1: Ea = 73.6 ± 0.4 kcal/mol, energy change -4.7 ± 0.4 kcal/mol
- CC(=O)CC1CC=COC1: Ea = 81.1 ± 0.4 kcal/mol, energy change -26.5 ± 0.4 kcal/mol
- C/C=C1/CC(CO)CC1=O: Ea = 87.8 ± 0.5 kcal/mol, energy change -29.4 ± 0.4 kcal/mol
- C#CCCCC(C)=O.C=O: Ea = 97.4 ± 0.4 kcal/mol, energy change +20.1 ± 0.4 kcal/mol
Start: OCC(Cc1ccc(Cl)cc1)c1ccncc1
- C=O.Clc1ccc(CCc2ccncc2)cc1: Ea = 93.3 ± 1.2 kcal/mol, energy change +19.1 ± 1.2 kcal/mol
Start: C=C(C[SiH3])C1COCO1
- C/C(=C\COC=O)C[SiH3]: Ea = 47.8 ± 0.7 kcal/mol, energy change -18.7 ± 0.6 kcal/mol
- C[C@]1([C@@H]2COCO2)C[SiH2]1: Ea = 56.1 ± 0.7 kcal/mol, energy change +8.6 ± 0.6 kcal/mol
- C[C@]1(C[SiH3])[C@H]2OC[C@@H]1O2: Ea = 68.3 ± 2.1 kcal/mol, energy change +9.9 ± 0.6 kcal/mol
- C=C(/C=C/OCO)C[SiH3]: Ea = 77.8 ± 0.7 kcal/mol, energy change +3.5 ± 0.6 kcal/mol
- C1OCC(C2C[SiH2]C2)O1: Ea = 80.3 ± 0.7 kcal/mol, energy change -5.5 ± 0.6 kcal/mol
- C=C1CCOCO[SiH2]C1: Ea = 80.5 ± 0.6 kcal/mol, energy change -42.6 ± 0.6 kcal/mol
- C=C(C[SiH3])C(=C)OCO: Ea = 81.0 ± 0.6 kcal/mol, energy change +2.9 ± 0.6 kcal/mol
- C=C(C[SiH3])C(=O)COC: Ea = 87.3 ± 2.1 kcal/mol, energy change 0.0 ± 0.6 kcal/mol
Start: CC#CC(=O)N(CO)[SiH2]O
- C=O.CC#C/C(O)=N\[SiH2]O: Ea = 31.6 ± 0.7 kcal/mol, energy change +31.1 ± 0.7 kcal/mol
- C=O.CC#CC(=O)N[SiH2]O: Ea = 59.2 ± 0.7 kcal/mol, energy change +16.2 ± 0.7 kcal/mol
- CC1=CC(=O)N(CO)[SiH]1O: Ea = 59.3 ± 0.7 kcal/mol, energy change -42.8 ± 0.7 kcal/mol
- C/C=C1/O[SiH2]N(CO)C1=O: Ea = 61.2 ± 0.7 kcal/mol, energy change -20.2 ± 0.7 kcal/mol
- C/C=C1/OCN([SiH2]O)C1=O: Ea = 65.2 ± 0.7 kcal/mol, energy change -24.1 ± 0.7 kcal/mol
- CC1=CC(=O)N(CO)[SiH2]O1: Ea = 80.4 ± 0.7 kcal/mol, energy change -29.3 ± 0.7 kcal/mol
- CC#C[C-](O)/[N+](CO)=[SiH]/O: Ea = 82.8 ± 0.7 kcal/mol, energy change +54.2 ± 0.7 kcal/mol